Calculated reactions, lowest barriers found (gas phase, no zero-point energy; reactants and products apart; from a machine-learned potential)

Reactions of C#CCC(=O)F.CC(=O)O

| product | barrier (kJ/mol) | reaction energy (kJ/mol) | kind |
|---|---|---|---|
| CC(=O)O/C=C/CC(=O)F | 137 ± 3 | -121 ± 3 | addition |
| CC(=O)/C=C(\O)CC(=O)F | 242 ± 3 | -146 ± 3 |  |
| CC(O)OC=C=CC(=O)F | 258 ± 3 | 37 ± 3 | addition |
| C=C(CC(=O)O)CC(=O)F | 316 ± 9 | -162 ± 3 | addition |

* * *

Reactions of CC(=O)O.O=CCC(=O)F

| product | barrier (kJ/mol) | reaction energy (kJ/mol) | kind |
|---|---|---|---|
| CC(=O)OC(O)(F)CC=O | 45 ± 3 | -21 ± 3 | addition |
| CC(O)(O)O/C=C/C(=O)F | 127 ± 3 | 17 ± 3 | addition |
| CC(O)(O)O/C(F)=C\C=O | 146 ± 3 | 74 ± 3 | addition |
| CC(O)(O)O/C(F)=C/C=O | 165 ± 3 | 88 ± 3 | addition |
| C=C(O)OC(O)(F)CC=O | 173 ± 3 | 92 ± 3 | addition |

* * *

Reactions of CC(=O)O.NCCC(=O)F

| product | barrier (kJ/mol) | reaction energy (kJ/mol) | kind |
|---|---|---|---|
| CC(=O)OC(O)(F)CCN | 70 ± 3 | -12 ± 3 | addition |

* * *

Reactions of CS(=O)CC(=O)F.N

| product | barrier (kJ/mol) | reaction energy (kJ/mol) | kind |
|---|---|---|---|
| CS(=O)CC(N)(O)F | 97 ± 2 | -48 ± 2 | addition |

* * *

Reactions of N.Nc1ccc(CC(=O)F)cc1

| product | barrier (kJ/mol) | reaction energy (kJ/mol) | kind |
|---|---|---|---|
| Nc1ccc(CC(N)(O)F)cc1 | 142 ± 4 | -29 ± 4 | addition |
| NC1=CCC(N)(CC(=O)F)C=C1 | 313 ± 4 | 68 ± 4 | addition |
| N[C@H]1C=CC(CC(=O)F)=C[C@@H]1N | 317 ± 4 | 97 ± 4 | addition |

* * *

Reactions of CP(C)CC(=O)F.N

| product | barrier (kJ/mol) | reaction energy (kJ/mol) | kind |
|---|---|---|---|
| CP(C)CC(N)=O.F | 92 ± 2 | -30 ± 2 |  |
| CP(C)CC(N)(O)F | 151 ± 2 | -24 ± 2 | addition |
| CP(C)/C=C(\O)F.N | 155 ± 2 | 76 ± 2 | hydrogen shift, carried by another molecule |
| CP(C)C.NC(=O)F | 311 ± 2 | -26 ± 2 |  |